Easiest reactions found, calculated (gas phase, no zero-point energy; relative to separate molecules; machine-learned potential, ±4 kJ/mol)

C=C1OC(F)O1.CSNC#CN

| product | barrier (kJ/mol) | reaction energy (kJ/mol) |
|---|---|---|
| CSN=C=C(N)[C@@]1(C)O[C@H](F)O1 | 119 | -195 |
| CSN(C#CN)[C@@]1(C)O[C@H](F)O1 | 184 | -135 |